Isomers by computed energy, kcal/mol (electronic energies, gas phase; best shapes found; machine-learned potential, ±0.7 kcal/mol)

C/C(=C/CC#N)O[Si](C)(C)C < C[Si](C)(C)C/C(O)=C/CC#N < C[Si](C)(C)CC(=O)C1CC1=N
0.0, 25.4, 50.1

C=CC(=O)SC(Cl)C=C < C=C=C1O[C@H](C)[C@H](Cl)S1 < C=C=C(O)SC(Cl)C=C
0.0, 18.2, 33.2